[1,2] hydrogen shift, calculated barrier and reaction energy (gas phase, electronic energies; closed-shell steps only; from a machine-learned potential)

(barrier, reaction energy; kJ/mol)
C[BH-](Br)C(=[NH2+])F | CB(Br)C(N)F | 47 ± 2 | -28 ± 2
S=C(Cl)C1=CCNC1 | [S-]/C(Cl)=C1/CC=[NH+]C1 | 184 ± 2 | +100 ± 2
S=C(Cl)C1=CCNC1 | [S-]/C(Cl)=C1\CC=[NH+]C1 | 193 ± 2 | +103 ± 2
NCCC1(NO)CCCS1 | NCCC1([NH2+][O-])CCCS1 | 213 ± 3 | +45 ± 3
COC1=N[C@H](C=S)C[C@@]1(N)Cl | COC1=[N+]=C(C[S-])CC1(N)Cl | 217 ± 3 | +197 ± 9
C/N=C1/C=CC(C)N1 | C[N-]C1=CCC(C)=[NH+]1 | 230 ± 2 | +152 ± 2
CC1=NNC1F | CC1N=[NH+][C-]1F | 252 ± 2 | +142 ± 2
S=C1CN=CO1 | [S-]c1c[nH+]co1 | 254 ± 2 | +63 ± 2
C=C(S)C1(C2[NH2+][BH-]2C)CN1 | C=C(S)C1(C2[NH2+][BH-]2C)[CH-][NH2+]1 | 270 ± 3 | +180 ± 3
C/N=C\C(C=O)C(C)C | CN[C]C(C=O)C(C)C | 339 ± 3 | +127 ± 3